Computed reactions and their energies (electronic energies, gas phase; reactants and products apart; closed-shell steps only; from a machine-learned potential, ±0.6 kcal/mol)

CN(O)C1(C=N)CC/C1=N\O

| product | reaction energy (kcal/mol) | kind |
|---|---|---|
| C/[N+]([O-])=C(\C=N)CCC#N.O | -43 | loss of water |
| C=NO.N=CC1=C(NO)CC1 | 18 |  |
| CN(O)C1(C=N)CC/C1=[NH+]\[O-] | 12 | [1,2] hydrogen shift |
| C=NC1(C=N)CC/C1=N\O.O | -21 | loss of water |

CO[C@H]([SiH3])O[C@H](C)CO

| product | reaction energy (kcal/mol) | kind |
|---|---|---|
| COC[SiH2]OC(C)CO | -37 |  |
| CO[C@H]([SiH2-])[OH+][C@H](C)CO | 65 | [1,3] hydrogen shift |
| C=CCO.COC(O)[SiH3] | 20 |  |
| C/C=C\O.COC(O)[SiH3] | 14 |  |

COc1ccc(/C=C/OCO)cc1

| product | reaction energy (kcal/mol) | kind |
|---|---|---|
| C=O.COc1ccc(/C=C/O)cc1 | 16 | loss of formaldehyde |
| COC1=C[C@H]2C(=C[C@@H]2OCO)C=C1 | 41 | ring closure (ring of 4) |

C=C(C)C(=O)CF

| product | reaction energy (kcal/mol) | kind |
|---|---|---|
| CC1=C(CF)OC1 | 26 | ring closure (ring of 4) |
| C=C(C)/C(O)=C\F | 12 | [1,3] hydrogen shift |
| C=C1CC1(O)CF | 31 |  |
| C=C(C)CC(=O)F | -18 |  |

C/C=C/OCC1CC1

| product | reaction energy (kcal/mol) | kind |
|---|---|---|
| C=C1CC1.CCC=O | 18 |  |
| C=CCCO/C=C/C | -6 |  |
| C/C=C/O/C=C/CC | -7 |  |

CP1CCC1=S.FC(F)=C=C=S

| product | reaction energy (kcal/mol) | kind |
|---|---|---|
| CP1CC=C1SC(F)(F)C=C=S | -29 | addition |
| CP1CC=C1SC(=S)C=C(F)F | -35 | addition |

CC(=O)NCO/C=C/B(O)O

| product | reaction energy (kcal/mol) | kind |
|---|---|---|
| C=NC(C)=O.O=CCB(O)O | 18 |  |
| C/C(O)=N\CO/C=C/B(O)O | 13 | [1,3] hydrogen shift |
| C=NC(C)=O.O/C=C/B(O)O | 26 |  |
| C.O=C=NCO/C=C/B(O)O | 17 | loss of methane |

COC/C=C/OCC(C)=O

| product | reaction energy (kcal/mol) | kind |
|---|---|---|
| C=C(C)OC(C=O)COC | 2 | [3,3] sigmatropic shift |
| C=CCOCC(C)=O.C=O | 14 | loss of formaldehyde |
| COCC1COC=C(C)O1 | -3 |  |

CCNCN=C=C=C(C)N

| product | reaction energy (kcal/mol) | kind |
|---|---|---|
| C/C(N)=C\C#N.C=NCC | -22 |  |
| C=C.CC(N)=C=C=NCN | 20 | loss of ethylene |

CC(Cl)(Br)C(=S)Br

| product | reaction energy (kcal/mol) | kind |
|---|---|---|
| CC1(Cl)SC1(Br)Br | 5 |  |
| C/C(Cl)=C(\Br)SBr | -1 | [1,3] shift of a group |
| C[C@]1(Br)S[C@@]1(Cl)Br | 5 |  |
| C/C(Br)=C(\Br)SCl | 4 | [1,3] shift of a group |
| CC(Br)(Br)C(=S)Cl | 1 |  |
| C=C(Br)C(=S)Br.Cl | 14 | loss of hydrogen chloride |

CC(=O)OP(=O)(O)O.COO

| product | reaction energy (kcal/mol) | kind |
|---|---|---|
| COOP(O)(O)(O)OC(C)=O | 4 | addition |
| COP(=O)(O)OC(C)(O)OO | -7 |  |

CC1=C(Cl)NC(O)(F)CC1

| product | reaction energy (kcal/mol) | kind |
|---|---|---|
| C/C(CCC(=O)F)=C(/N)Cl | 5 |  |
| CC(CCC(=O)F)C(=N)Cl | -4 |  |
| CC1=C(Cl)N=C(F)CC1.O | 18 | loss of water |
| CC1=C=NC(O)(F)CC1.Cl | 56 | loss of hydrogen chloride |
| C[C@H]1CC[C@](O)(F)N=C1Cl | -3 |  |
| C[C@]12CC[C@](F)(N[C@@H]1Cl)O2 | 5 |  |